Computed reactions, easiest found (gas phase, electronic energies; products apart; from a machine-learned potential, ±0.6 kcal/mol)

C=C(C)B(N)C(N)=S

| product | barrier (kcal/mol) | reaction energy (kcal/mol) |
|---|---|---|
| C=C(C)B(N)C(=N)S | 38.7 | 12.5 |
| C=C(C)B(N)N.[C-]#[S+] | 55.8 | 32.0 |
| C=C(C)B1NC1(N)S | 62.6 | 53.2 |
| C=C1CSC(N)B1N | 80.9 | 7.2 |